Calculated reaction energies (electronic energies, gas phase; reactants and products apart; closed-shell steps only; from a machine-learned potential)

**O=C[C@H]1C(=O)CCO[C@@H]1S**

| product | reaction energy (kcal/mol) | kind |
|---|---|---|
| O=C/C=C(/O)CCOC=S | 9 ± 1 |  |
| O=C(/C=C/O)CCOC=S | 8 ± 1 |  |
| O=CC(C=S)C(=O)CCO | 13 ± 1 |  |
| O[C@H]1OC2=CCO[C@H](S)[C@H]21 | 30 ± 1 |  |
| O=C1CCOC(S)/C1=C/O | -5 ± 1 | [1,3] hydrogen shift |
| O=CCC(=O)CCOC=S | 6 ± 1 |  |
| O=C[C@H]1C(O)=CCO[C@@H]1S | 8 ± 1 | [1,3] hydrogen shift |


**FC#C[C-]1C2O[S+]12.NOC(P)=C=S**

| product | reaction energy (kcal/mol) | kind |
|---|---|---|
| NO/C(P)=C(/[S-])C(F)=C=C1C2O[S+]12 | -18 ± 2 | addition |


**COC(=O)CCC(C)N**

| product | reaction energy (kcal/mol) | kind |
|---|---|---|
| CC1CCC(=O)N1.CO | 6 ± 1 | loss of methanol |
| C=CCCC(=O)OC.N | 18 ± 1 | loss of ammonia |
| C.COC(=O)CCC=N | 16 ± 1 | loss of methane |
| C.C=CC(C)N.O=C=O | 7 ± 1 |  |
| CC=N.CCC(=O)OC | 18 ± 1 |  |


**C/N=C(\CS)C1CN=N1**

| product | reaction energy (kcal/mol) | kind |
|---|---|---|
| C=C/C(CS)=N/C.N#N | -58 ± 1 | retro-[2+2] cycloaddition |
| C=N/N=C/C(CS)=N/C | -13 ± 1 | ring opening |
| CN[C@]1(CS)[C@@H]2C=NN21 | 19 ± 1 |  |
| C=NC(=C)C1CN=N1.S | 21 ± 1 | loss of hydrogen sulfide |


**O=C(S)C(=O)Cl.O=CC1=NOC1=C=S**

| product | reaction energy (kcal/mol) | kind |
|---|---|---|
| O=C(Cl)C(=O)SN1OC(=C=S)/C1=C/O | 5 ± 1 | addition |


**CCC(=O)C(=O)NN**

| product | reaction energy (kcal/mol) | kind |
|---|---|---|
| CCC(=O)/C(O)=N\N | 11 ± 1 | [1,3] hydrogen shift |